Calculated reaction energies (gas phase, no zero-point energy; reactants and products apart; closed-shell steps only; machine-learned potential)

product, reaction energy (kcal/mol)

# CSC#CCC#N
CC1=C(CC#N)S1	7 ± 1
CC(=C=S)CC#N	-16 ± 1  ([1,3] shift of a group)

* * *

# B1OC2=CP12.C[C@@H](P)[C@@H]1NO1
CC(P)C1N[O+]1[BH-]1O[C]C=P1	-18 ± 2

* * *

# N=NC1=[C-][N+](O)=CC1
N=NC1=C[N+]([O-])=CC1	-32 ± 1  ([1,3] hydrogen shift)
N=NC1[C]N(O)C=C1	-2 ± 1  ([1,2] hydrogen shift)
N=NC1=CCN(O)[C]1	-10 ± 1  ([1,2] hydrogen shift)

* * *

# SC1ONC2=C(CC2)O1
N=C1CCC1=O.O=CS	-44 ± 1  (retro-[4+2] cycloaddition)
O=C1CCC1NOC=S	-20 ± 1
C=C1NOC(S)OC1=C	-13 ± 1  (ring opening)
OC1=C(NOC=S)CC1	-7 ± 1
ONC1=C(OC=S)CC1	-2 ± 1

* * *

# C/C(C=S)=N/S.O=C1C/C1=C\O
C/C(C=S)=[NH+]/[S-].O=CC1CC1=O	-14 ± 1
C/C(CSC1(C=O)CC1=O)=N/S	-36 ± 1  (addition)
C/C(CSC(O)C1=CC1=O)=N/S	-24 ± 1  (addition)
C/C(=N/S)[C@@H]1SOC2=C(C2)[C@H]1O	7 ± 1  ([4+2] cycloaddition)

* * *

# COP1NC1(C)C#N
COP1=NC=1C.[C-]#[NH+]	38 ± 1
C=C(C#N)P(N)OC	-12 ± 1
COP1N2C(=N)C21C	29 ± 1

* * *

# C=C1[C@H](C)O[C@H]2O[C@@H]12
C=C1C(=O)COC1C	-20 ± 1
C=C1CC(=O)OC1C	-39 ± 1

* * *

# C/C(C=N)=C(/Br)CCCN
C=C(Br)C(C)C=N.C=CN	24 ± 1
Br.CC(=C=CCCN)C=N	30 ± 1  (loss of hydrogen bromide)
C=CC/C(Br)=C(\C)C=N.N	15 ± 1  (loss of ammonia)
C/C(=C/N)[C@@]1(Br)C[C@H]1CN	8 ± 1